Reactions found by calculation (gas phase, electronic energies; products apart; ±2 kcal/mol)

reactant: C[C:1]1([CH2:2]N=[S:3])OC[CH2:4]1
product: C[C:1]1=[CH:4]CO1.N(=[CH2:2])[SH:3]
bonds: broken C1-C2, C4-H5; formed S3-H5
reaction energy: 15.0 kcal/mol
barrier: 35.8 kcal/mol

reactant: C1C[C:2]([CH3:1])([CH2:3]N=[S:4])O1
product: C1C[C:2](=[CH2:1])O1.N(=[CH2:3])[SH:4]
bonds: broken C1-H5, C2-C3; formed S4-H5
reaction energy: 11.4 kcal/mol
barrier: 38.0 kcal/mol

reactant: C[C:1]1([CH2:2]N=S)CC[O:3]1
product: C/[C:1](CC[OH:3])=[CH:2]\N=S
bonds: broken C1-O3, C2-H4; formed O3-H4
reaction energy: -14.2 kcal/mol
barrier: 48.9 kcal/mol

reactant: CC1([CH2:1]N=[S:2])CCO1
product: CC1(/[CH:1]=N\[SH:2])CCO1
bonds: broken C1-H3; formed S2-H3
reaction energy: -15.6 kcal/mol
barrier: 56.9 kcal/mol

reactant: C[C:1]1(CN=S)[CH2:2][CH2:3][O:4]1
product: C[C:1](CN=S)=[CH2:2].[CH2:3]=[O:4]
bonds: broken C1-O4, C2-C3
reaction energy: 14.2 kcal/mol
barrier: 64.0 kcal/mol

reactant: S=NC[C:2]1([CH3:1])CC[O:3]1
product: S=NC[C:2](CC[OH:3])=[CH2:1]
bonds: broken C1-H4, C2-O3; formed O3-H4
reaction energy: -5.8 kcal/mol
barrier: 65.4 kcal/mol